Loss of ethanol, calculated barrier and reaction energy (gas phase, electronic energies; products apart; closed-shell steps only)

barrier, reaction energy in kcal/mol
- CCOC(S)=C=N → CCO.N=C=C=S: 41.4 ± 0.5, 24.5 ± 2.1
- CCOC1(O)ONCCS1 → CCO.O=C1ONCCS1: 43.4 ± 0.7, 3.0 ± 0.7
- CC(C)OC(C)(N)CCO → CC(=N)OC(C)C.CCO: 103.6 ± 0.7, 8.4 ± 0.7
- CC(=S)C(=N)CCO → CC(=S)C#N.CCO: 107.8 ± 2.1, 13.7 ± 0.6